Isomers, calculated energies in kcal/mol (gas phase, no zero-point energy; best shapes found; ±0.5 kcal/mol)

C=CC1=CC(=C)C1=C  0
C=C=C1C=C(C)C1=C  13
C#CC1(C)CC1=C=C  38
C=C=C1[C@H]2C(=C)[C@@]12C  46
C=C1C[C@]23[C@@H]4[C@@]2(C)[C@@]143  69

---

C=C=C(C(=O)Br)C(C)C(=C)Cl  0
C#C[C@]1(C(=O)Br)[C@H](C)[C@]1(C)Cl  10
C#C/C(=C(\O)Br)C(C)C(=C)Cl  18